Computed reactions, easiest found (gas phase, electronic energies; reactants and products apart; closed-shell steps only; from a machine-learned potential, ±0.03 eV)

# CC(C)=C=C(C=N)CF
  CC1=C(/C(=C\N)CF)C1   barrier 2.52 eV   energy change 0.69 eV
  C=C(C)/C=C(\C=N)CF   barrier 2.93 eV   energy change -0.42 eV  ([1,3] hydrogen shift)
  CC(C)=C=CCF.[C-]#[NH+]   barrier 3.65 eV   energy change 1.26 eV


# CON(C)C(O)N=N
  C/N=C\O.CO.N#N   barrier 1.27 eV   energy change -3.25 eV
  C=NOC.N/N=C\O   barrier 1.75 eV   energy change 0.03 eV
  N#N.O.[CH]N(C)OC   barrier 1.76 eV   energy change -0.39 eV
  C=NOC.N/N=C/O   barrier 2.14 eV   energy change 0.18 eV
  C/N=C(\O)N=N.CO   barrier 2.48 eV   energy change -0.90 eV  (loss of methanol)
  CON(C)/C(O)=N\N   barrier 2.83 eV   energy change -0.44 eV  ([1,3] hydrogen shift)


# C=C1NCC1=N.CC#CC(C)=O
  C=C1NC/C1=[NH+]\C(C)=C=C(C)[O-]   barrier 1.09 eV   energy change 0.73 eV  (addition)


# C1=C[C@H]2C[C@@H]1N2.C=NC(C)SC
  CS/C(C)=N\C[C@@H]1C[C@@H]2C[C@H]1N2   barrier 1.02 eV   energy change -2.12 eV  (addition)